Computed reactions, easiest found (electronic energies, gas phase; products apart; closed-shell steps only; ±0.02 eV)

Reactant: C/C(=N\O)S(C)(=O)=O
Product: C=S(=O)(O)/C(C)=N/O
Barrier: 2.79 eV
Reaction energy: 1.97 eV

Reactant: C/C(=N\O)S(C)(=O)=O
Product: CC([NH+]=O)=S(C)(=O)[O-]
Barrier: 3.27 eV
Reaction energy: 0.35 eV

Reactant: C/C(=N\O)S(C)(=O)=O
Product: C.CS(=O)([O-])=C=[N+]=O
Barrier: 3.68 eV
Reaction energy: 1.67 eV